Loss of ethane: 10 computed examples (gas phase, no zero-point energy; products apart; closed-shell steps only; machine-learned potential)

(reaction energy, barrier; kJ/mol)
- CCC(C)(S)CN(C)C → CC.CC(=S)CN(C)C: 75 ± 3, 312 ± 3
- CCC(C)(N)C(N)=O → CC.CC(=N)C(N)=O: 70 ± 2, 434 ± 2
- CC[SiH](O)CPC → CC.CP/C=[SiH]/O: 193 ± 2, 352 ± 2
- CCC(=O)C(N)CC → CC.CCC(=O)C=N: 82 ± 2, 451 ± 2
- CC[SiH](O)CPC → CC.CP/C=[SiH]\O: 193 ± 2, 351 ± 2
- CCC(CC)C(Cl)CS → C/C=C/C(Cl)CS.CC: 86 ± 3, 388 ± 9
- CCC(=N)/C(N)=C(\C)F → C/C(F)=C(/N)C#N.CC: 29 ± 3, 443 ± 9
- CCC(=O)/C(CO)=N\C(C)[SiH3] → C/C([SiH3])=N\C(=C=O)CO.CC: 125 ± 3, 358 ± 3
- CCC(N)(CCl)ON → CC.N=C(CCl)ON: 63 ± 2, 444 ± 2
- CC[SiH](O)CPC → CC.CPC[SiH]=O: 172 ± 2, 291 ± 2